Addition, calculated barrier (gas phase, no zero-point energy; relative to separate molecules; closed-shell steps only; ±0.6 kcal/mol)

barrier in kcal/mol
- CBC.CS(=O)/C=C\O → CB(C)C(CO)S(C)=O: 11.2
- C=C/C=C/O.C=P → C=CC(C=O)CP: 18.3
- C#N.NC(=O)/C=C/O → N=CC(C=O)C(N)=O: 23.9
- CO/C=C/O.c1ccncc1 → CO/C(=C/O)C1C=CCN=C1: 52.3
- O/C=C\Cc1ccccc1.S → OCC(S)Cc1ccccc1: 54.6
- CN.COC/C=C/O → CNC(CO)COC: 57.0